Calculated reactions, lowest barriers found (gas phase, electronic energies; products apart; ±3 kJ/mol)

**C/C(=C/N)SN(O)C(C)Cl**
1. CC(=S)C=N.CC(Cl)NO; Ea = 139 kJ/mol, reaction energy 50 kJ/mol
2. C/C(S)=C/N.CC(Cl)N=O; Ea = 230 kJ/mol, reaction energy 88 kJ/mol

**N/C(=C(/O)F)C1CC1**
1. CC/C=C(\N)C(=O)F; Ea = 147 kJ/mol, reaction energy -153 kJ/mol